[1,5] shift of a group, calculated (electronic energies, gas phase; closed-shell steps only; from a machine-learned potential)

(reaction energy, barrier; kcal/mol)
NCO/C(=C(\F)N=S)C(N)O>>N/C=C(OCN)/C(F)=N\SO  -9.7 ± 2.1  36.1 ± 2.1
C=N[C@]12C=NC(=C)C[C@H]1C2>>C=NC1=CN=C2CCC1C2  12.5 ± 0.7  50.3 ± 2.1
C=C(C#CSC(=O)Cl)CF>>O=C(Cl)CC(=C=C=S)CF  -3.4 ± 0.7  60.2 ± 0.7
CC1=C=NCC1=C(C)C>>[C-]#[N+]CC1=C(C)C1(C)C  -8.0 ± 2.1  32.2 ± 2.1
CC(C)/N=C(/Br)C#CS>>C/C=N/C(Br)=C=C(C)S  -3.5 ± 0.6  72.5 ± 0.7
C/C=N/C(C)=C(/C)NN>>CC(=N)/C(C)=N\C(C)N  -23.3 ± 0.6  50.3 ± 2.1
C/C(=C/C(=O)S)CP>>C=C(C)/C=C(/S)OP  16.7 ± 0.6  46.6 ± 0.6
COC(=C=C(C)CCBr)C=O>>CC#C/C(=C\OCCBr)OC  22.5 ± 0.8  72.7 ± 2.2
CC/N=C\c1cn(C)cn1>>C=N/C=C1/N=CN(C)C1C  15.7 ± 0.7  72.5 ± 0.7
N#CC1=CNCC1=O>>N#C/C(C=N)=C1/CO1  50.4 ± 0.6  61.5 ± 0.6
CC/N=C\c1cn(C)cn1>>CC/N=C\C1=NC=NC1C  12.9 ± 0.7  66.8 ± 0.7
CC/C(C)=C(/F)N=O>>C=C(C)/C(F)=N\OC  -3.3 ± 0.6  61.9 ± 0.6